Computed reactions, easiest found (electronic energies, gas phase; relative to the pair in contact; products in contact; ±0.8 kcal/mol)

reaction, barrier, reaction energy (kcal/mol)
COC(=O)/C=C/C(C)(C)C.[F-] >> CO/C([O-])=C/C(F)C(C)(C)C  5  -2
COC(=O)/C=C/C(C)(C)C.[F-] >> CO/C([O-])=C\C(C)C(C)(C)F  58  1
COC(=O)/C=C/C(C)(C)C.[F-] >> CC(C)(C)/C=C\F.CO[C-]=O  78  45
COC(=O)/C=C/C(C)(C)C.[F-] >> CF.CO/C([O-])=C/C=C(C)C  80  16
COC(=O)/C=C/C(C)(C)C.[F-] >> CC(C)(C)F.[CH-]=CC(=O)OC  107  45
COC(=O)/C=C/C(C)C.[F-] >> CO/C([O-])=C/C(F)C(C)C  5  -2
COC(=O)/C=C/C(C)C.[F-] >> C#CC(C)C.COC=O.[F-]  77  28
COC(=O)/C=C/C(C)C.[F-] >> CC(C)/C=C\F.CO[C-]=O  78  45
COC(=O)/C=C/C(C)C.[F-] >> C/C=C\C=C(\[O-])OC.CF  80  16
COC(=O)/C=C/C(C)C.[F-] >> CC(C)F.[CH-]=CC(=O)OC  100  42
COC(=O)/C=C/Oc1ccccc1.[F-] >> CO/C([O-])=C\C(F)Oc1ccccc1  8  0